Lowest calculated barriers found (electronic energies, gas phase; reactants and products apart; closed-shell steps only; from a machine-learned potential)

reaction, barrier, reaction energy (eV)
FC1=NCOCC(Br)=C1S >> FC1=C(S)C(Br)COC=N1  1.44 ± 0.03  -0.26 ± 0.03
FC1=NCOCC(Br)=C1S >> FC1=C(S)C(Br)=COCN1  1.90 ± 0.03  +0.13 ± 0.03
FC1=NCOCC(Br)=C1S >> C=N/C(F)=C(/S)C1(Br)CO1  2.40 ± 0.03  +1.12 ± 0.03
FC1=NCOCC(Br)=C1S >> C=C(Br)C(S)/C(F)=N\C=O  2.47 ± 0.03  -0.23 ± 0.03
FC1=NCOCC(Br)=C1S >> C=NC(F)/C(S)=C(/Br)C=O  2.53 ± 0.03  +0.27 ± 0.03
FC1=NCOCC(Br)=C1S >> F[C@@]12N=COC[C@]1(Br)[C@H]2S  2.59 ± 0.03  +0.31 ± 0.03
FC1=NCOCC(Br)=C1S >> FC1=NCOCC(Br)C1=S  2.64 ± 0.03  +0.02 ± 0.03
C#CC(N)=O.O=C=C/C=N\S >> C#CC1(N)OC(=O)C=CN1S  1.20 ± 0.03  -0.82 ± 0.03
C#CC(N)=O.O=C=C/C=N\S >> C#CC(=O)NC(=O)C/C=N\S  2.16 ± 0.03  -1.01 ± 0.03
C#CC(N)=O.O=C=C/C=N\S >> NC(=O)/C=C/N(S)C=C=C=O  2.26 ± 0.03  -1.22 ± 0.03
COC(=C/Cl)/C(S)=C(/C)N >> CO/C(=C/Cl)[C@@H]1S[C@]1(C)N  1.75 ± 0.03  +0.12 ± 0.03
COC(=C/Cl)/C(S)=C(/C)N >> CC(=N)C(S)=C=CCl.CO  1.99 ± 0.03  +1.26 ± 0.03
B[Si]1(C)CC1=C.Cn1osn(S)cc1N >> B[Si@@]1(C)C[C@]1(C)Nc1cn(S)son1C  2.55 ± 0.05  -1.04 ± 0.05
CC[C@@H](C)S[C@H](C)N >> C=CN.CCC(C)S  2.35 ± 0.02  +0.89 ± 0.02
CC[C@@H](C)S[C@H](C)N >> C=CCC.CC(N)S  3.23 ± 0.03  +1.02 ± 0.02
CC[C@@H](C)S[C@H](C)N >> CC(N)=S.CCCC  3.31 ± 0.09  +0.11 ± 0.02
CC[C@@H](C)S[C@H](C)N >> C.CCC(C)SC=N  3.70 ± 0.09  +0.55 ± 0.02
CC1(Br)CCCC1=S >> Br.CC1=CCCC1=S  1.98 ± 0.09  +0.53 ± 0.03
CC1(Br)CCCC1=S >> Br.C=C1CCCC1=S  2.01 ± 0.03  +0.88 ± 0.03
CC1(Br)CCCC1=S >> CC1(Br)CCC=C1S  2.74 ± 0.02  +0.05 ± 0.02
CC1(Br)CCCC1=S >> S=C1CCCC1CBr  2.92 ± 0.02  +0.10 ± 0.02
CC[C-]1[S+]2OC12C.N#C/N=N\S >> C=C1OSC1(CC)N(C#N)NS  1.26 ± 0.04  -0.37 ± 0.04
C/C=C/O/C=C\CS >> C#CC.O=CCCS  2.67 ± 0.03  +0.82 ± 0.02
C/C=C/O/C=C\CS >> C=C[C@@H]1O[C@@H]1CCS  2.81 ± 0.03  +0.21 ± 0.02
C/C=C/O/C=C\CS >> C=C[CH-]/[O+]=C\CCS  3.16 ± 0.03  +1.88 ± 0.09